Calculated reaction path (gas phase, no zero-point energy; ±0.6 kcal/mol)

NC1(O)COCSC1 → N.O=C1COCSC1 (loss of ammonia)

17
reactant, positions in Å
N -1.33 -1.23 -0.36
C -0.45 -0.51 0.52
O -0.80 -0.80 1.86
C -0.65 0.99 0.29
O -0.27 1.39 -1.02
C 1.12 1.27 -1.21
S 1.68 -0.45 -1.23
C 1.03 -0.87 0.41
H -1.04 -2.19 -0.45
H -1.30 -0.82 -1.29
H -1.75 -0.94 1.86
H -0.07 1.54 1.04
H -1.70 1.23 0.39
H 1.36 1.69 -2.18
H 1.66 1.81 -0.42
H 1.16 -1.94 0.54
H 1.60 -0.36 1.18

17
transition state, 38.5 kcal/mol above the reactant
N -1.33 -1.24 -0.20
C -0.40 -0.39 0.69
O -0.97 -0.72 1.88
C -0.58 1.08 0.32
O -0.20 1.37 -1.02
C 1.17 1.17 -1.23
S 1.66 -0.57 -1.14
C 1.04 -0.85 0.53
H -0.86 -1.98 -0.71
H -1.91 -0.70 -0.83
H -1.70 -1.42 0.92
H 0.01 1.67 1.03
H -1.62 1.35 0.43
H 1.41 1.52 -2.23
H 1.75 1.73 -0.49
H 1.11 -1.91 0.75
H 1.64 -0.31 1.26

17
product, +11.3 kcal/mol relative to the reactant
N -1.62 -1.52 -0.74
C -0.03 -0.05 1.30
O -0.54 -0.37 2.35
C -0.53 1.19 0.58
O -0.27 1.27 -0.81
C 1.09 1.12 -1.09
S 1.63 -0.60 -0.92
C 1.23 -0.76 0.84
H -0.95 -2.07 -1.26
H -1.73 -0.66 -1.27
H -2.50 -2.01 -0.76
H -0.08 2.04 1.10
H -1.61 1.23 0.72
H 1.25 1.39 -2.13
H 1.70 1.76 -0.45
H 1.13 -1.81 1.07
H 2.05 -0.35 1.44

Changing bonds at start, saddle and product (Å; atoms numbered as listed): N1–C2 1.44, 1.54, 2.97; O3–H11 0.96, 1.39, 4.02; N1–H11 2.28, 1.19, 1.01